Easiest reactions found, calculated (gas phase, electronic energies; relative to separate molecules; products apart, ions in contact; closed-shell steps only)

# CBCSN.S=C1C=NS1

| product | reaction energy (kcal/mol) | barrier (kcal/mol) |
|---|---|---|
| CB(CSN)SC1=CNS1 | -48.7 ± 0.7 | 50.5 ± 0.7 |

* * *

# C=C(F)C1CON=C1N

| product | reaction energy (kcal/mol) | barrier (kcal/mol) |
|---|---|---|
| C/C(F)=C/CON=C=N | 27.3 ± 0.6 | 58.1 ± 0.6 |
| C=C(F)C1CONC1=N | 9.9 ± 0.6 | 60.4 ± 0.6 |
| C=C(F)CC=O.N#CN | -10.5 ± 0.6 | 65.5 ± 2.1 |
| C=C(F)C1=C(N)[N-][OH+]C1 | 51.5 ± 0.6 | 67.0 ± 0.6 |
| C=C(F)/C(C)=C(\N)N=O | 16.9 ± 0.7 | 86.4 ± 0.6 |
| C=C(F)CCON=C=N | 29.0 ± 0.6 | 107.7 ± 0.6 |

* * *

# C=C(C=C=NC)CO

| product | reaction energy (kcal/mol) | barrier (kcal/mol) |
|---|---|---|
| C=C1CO/C(=N\C)C1 | -23.5 ± 0.6 | 54.3 ± 0.6 |
| CN=C=CC1(C)CO1 | 10.8 ± 0.6 | 62.6 ± 0.6 |
| C=N/C=C\C(=C)CO | -7.4 ± 0.6 | 77.0 ± 0.6 |

* * *

# F[C@H]1CC[C@H]2NP[C@@H]12

| product | reaction energy (kcal/mol) | barrier (kcal/mol) |
|---|---|---|
| FPNC1C=CCC1 | -27.8 ± 0.6 | 49.9 ± 0.6 |
| FC1C=CCC1.N=P | 26.9 ± 0.6 | 59.3 ± 0.6 |
| N=CCCC(F)C=P | 18.4 ± 0.6 | 63.5 ± 2.1 |
| CC[C@H](F)[C@H]1C=[NH+][P-]1 | 32.0 ± 0.6 | 69.6 ± 0.6 |
| NP[C@@H]1C=CC[C@@H]1F | -6.3 ± 0.6 | 69.7 ± 0.6 |
| F[C@H]1CC[C@H]2[NH2+]P[C-]12 | 58.9 ± 0.6 | 86.8 ± 0.6 |
| CCC(F)C1C2N=[PH]21 | 13.8 ± 0.6 | 102.5 ± 0.6 |

* * *

# CON(C)C1=CC1C

| product | reaction energy (kcal/mol) | barrier (kcal/mol) |
|---|---|---|
| C/C=C\[C]N(C)OC | -7.7 ± 0.6 | 25.9 ± 0.6 |
| C/N=C1/CC1C.C=O | -36.4 ± 0.6 | 31.1 ± 0.7 |
| C/N=C1\CC1C.C=O | -36.7 ± 0.6 | 34.5 ± 0.7 |

* * *

# C/C=C(CC)\C(=C\O)CCC

| product | reaction energy (kcal/mol) | barrier (kcal/mol) |
|---|---|---|
| C/C=C(/CC)C(C=O)CCC | -5.9 ± 0.4 | 67.7 ± 0.5 |

* * *

# CCP(Br)C=C=O

| product | reaction energy (kcal/mol) | barrier (kcal/mol) |
|---|---|---|
| CC/P=C\C(=O)Br | 17.7 ± 0.5 | 40.3 ± 0.5 |
| C/C=P(\Br)=C/C=O | 38.2 ± 0.5 | 53.7 ± 0.6 |
| Br.CCP=C=C=O | 49.1 ± 0.5 | 55.5 ± 0.5 |
| C=C.O=C/C=P/Br | 35.4 ± 0.5 | 63.2 ± 0.5 |
| O=C1CCP(Br)C1 | -17.4 ± 0.5 | 67.8 ± 0.5 |
| C#CO.C/C=P\Br | 62.9 ± 0.5 | 68.4 ± 0.5 |

* * *

# C/[O+]=C\[N+](=O)[O-]

| product | reaction energy (kcal/mol) | barrier (kcal/mol) |
|---|---|---|
| COC=O.N#[O+] | -59.4 ± 0.4 | 10.6 ± 0.4 |
| CO[N+](=O)C=O | -21.9 ± 0.4 | 23.7 ± 0.4 |

* * *

# C=C(C)[C@](C)(S)[C@]1(C)N[C@H]1F

| product | reaction energy (kcal/mol) | barrier (kcal/mol) |
|---|---|---|
| C=C(C)[C@]1(C)S[C@]1(C)[C@@H](N)F | -19.9 ± 0.8 | 49.0 ± 0.8 |
| CC1(C)S[C@]1(C)[C@]1(C)N[C@H]1F | -9.0 ± 0.8 | 50.8 ± 0.8 |
| CC(C)=C(C)S.CC1=NC1F | 22.0 ± 0.8 | 53.1 ± 0.8 |
| C=C(C)[C@](C)(S)[C@H](C)C(=N)F | -20.8 ± 0.8 | 61.9 ± 2.1 |
| C[C@@H]1CS[C@]1(C)[C@]1(C)N[C@H]1F | -4.9 ± 0.8 | 62.0 ± 2.1 |
| CC1(C)N2[C@@H](F)[C@]2(C)[C@@]1(C)S | 5.1 ± 0.8 | 77.1 ± 0.8 |
| CC(C)=C(C)S.CC1=C(F)N1 | 66.3 ± 0.8 | 86.5 ± 0.8 |

* * *

# C1=COCO1.ClC1C=NCO1

| product | reaction energy (kcal/mol) | barrier (kcal/mol) |
|---|---|---|
| Cl[C@H]1OC=N[C@@H]1[C@H]1COCO1 | -35.3 ± 0.8 | 32.4 ± 0.8 |
| ClC1=CN(C2COCO2)CO1 | -10.6 ± 0.8 | 49.3 ± 0.8 |

* * *

# C=C=C(CC=C)C/C=C\C

| product | reaction energy (kcal/mol) | barrier (kcal/mol) |
|---|---|---|
| C=CC[C@]1(C=C)C[C@H]1C=C | -5.0 ± 0.4 | 40.2 ± 0.4 |
| C=C/C=C(/C=C)C/C=C\C | -18.6 ± 0.4 | 64.3 ± 0.4 |

* * *

# CO/C=C(\N)C(S)SC

| product | reaction energy (kcal/mol) | barrier (kcal/mol) |
|---|---|---|
| CO/C=C(\N)C=S.CS | 12.6 ± 0.6 | 37.7 ± 0.6 |